Easiest reactions found, calculated (electronic energies, gas phase; products apart; closed-shell steps only; from a machine-learned potential, ±3 kJ/mol)

reactant: C=COC1=N[C@@H](CC)[C@@H](C)O1
product: C=COC(=O)/N=C\C(C)CC
barrier: 260 kJ/mol
reaction energy: -11 kJ/mol

reactant: C=COC1=N[C@@H](CC)[C@@H](C)O1
product: C=C.C=CO[C@@H]1N=C[C@@H](C)O1
barrier: 317 kJ/mol
reaction energy: 153 kJ/mol

reactant: C=COC1=N[C@@H](CC)[C@@H](C)O1
product: C=CO/C=N/C(CC)C(C)=O
barrier: 409 kJ/mol
reaction energy: 42 kJ/mol